Isomers, calculated energies in kcal/mol (electronic energies, gas phase; best shapes found; machine-learned potential, ±0.6 kcal/mol)

C/C(C#CCCl)=C/F  0
C=C=C(Cl)/C(C)=C\F  2
C=C=C=C(C)C(F)Cl  6
CC(=C=C=CCl)CF  9
F[C@H]1C[C@@H]1C#CCCl  11

---

CC(=O)OCC(N)C(N)=O  0
C[C@]1(O)N[C@@H](C(N)=O)CO1  6
CC(=O)NC(=O)C(N)CO  9
CC(=O)OC/C(N)=C(/N)O  17
C=C(O)OCC(N)C(N)=O  29
CC1(O)OCC(N)=C(N)O1  29

---

CC/C=C(C)\N=C\O  0
C=C/C=C(/C)NCO  12
C/C=C\C(C)=N/CO  12
C=N/C(C)=C\C(C)O  13

---

C[C@H]1C=CO[C@H](C)N1  0
C#C[C@H](C)N[C@@H](C)O  29
C=C1[C@H](C)N1[C@@H](C)O  32

---

N#CCC(N)S  0
N#CC(N)CS  4
N=C1CC(N)S1  12
N#CCC([NH3+])[S-]  21

---

N[C@H]1CCOC[C@@]1(O)F  0
N[C@H]1CCO[C@@]1(F)CO  2
NC(CCF)C(=O)CO  9
C=C[C@H](N)[C@](O)(F)CO  11
N/C(CCO)=C(\F)CO  18
NC(CCO)/C(F)=C\O  23